Calculated reactions (gas phase, no zero-point energy; relative to separate molecules; closed-shell steps only)

From C=CC(=C)C.C=CN(C)C
  CC1=CCCC(N(C)C)C1   barrier 1.13 ± 0.03 eV
  CC1=CCC(N(C)C)CC1   barrier 1.16 ± 0.03 eV
  C=CC(=C)CC(C)N(C)C   barrier 1.77 ± 0.03 eV
  C=C(C)/C=C/C(C)N(C)C   barrier 3.04 ± 0.03 eV

From C1=CCC=C1.CN(C)/C=C/C1CC1
  CN(C)CC(C1C=CC=C1)C1CC1   barrier 1.67 ± 0.04 eV
  CN(C)[C@H]1C=CCC[C@H]2CC=C[C@H]21   barrier 2.26 ± 0.10 eV
  CN(C)[C@H](CC1CC1)[C@@H]1C=C=CC1   barrier 3.52 ± 0.04 eV

From O=C=Cc1ccc(Cl)cc1
  O=C1[C@H]2C(Cl)=CC=C3[C@@H]1[C@H]32   barrier 4.32 ± 0.03 eV
  O=C=C=C1C=CC(Cl)C=C1   barrier 4.96 ± 0.03 eV

From CN(C)/C=C/c1cccs1.CNC
  CN(C)C(/C=C1\CC=CS1)N(C)C   barrier 1.76 ± 0.04 eV
  CNCC(CN(C)C)c1cccs1   barrier 4.11 ± 0.04 eV

From C=C(C)C=C=O.CP(C)C
  CC(C)=CC(=O)CP(C)C   barrier 2.44 ± 0.03 eV
  C=C(C)C(C(C)=O)P(C)C   barrier 2.61 ± 0.03 eV
  C/C(=C/C=O)CCP(C)C   barrier 2.66 ± 0.09 eV
  C=C(C)/C=C(/O)CP(C)C   barrier 3.40 ± 0.03 eV

From C1=C2CC(CN2)N1
  C1[C-]2C3NC1C[NH+]23   barrier 0.14 ± 0.02 eV
  C=C1NC[C@H]2N[C@@H]12   barrier 2.07 ± 0.09 eV

From CN(C)/C=C/[N+](=O)[O-].F
  CN(C)C(F)/C=[N+](/[O-])O   barrier 0.58 ± 0.03 eV
  C[N+](C)=CC(F)N([O-])O   barrier 2.20 ± 0.09 eV

From C=C/C=C/OC.O=C=COC(F)(F)F
  C=C[C@@H]1[C@@H](OC(F)(F)F)C(=O)[C@H]1OC   barrier 0.61 ± 0.04 eV
  C/C=C\C(OC)C(=C=O)OC(F)(F)F   barrier 1.60 ± 0.04 eV

From C[C@]1(F)[C@H](N)CO[C@@H]1[SiH2][SiH3]
  C[C@]1(F)[C@H]2CO[C@@H]1[Si@@H]([SiH3])N2.[H][H]   barrier 2.32 ± 0.03 eV
  CC1=C([SiH2][SiH3])OCC1N.F   barrier 2.34 ± 0.03 eV
  C=C1[C@H](N)CO[C@@H]1[SiH2][SiH3].F   barrier 2.42 ± 0.03 eV
  C[C@@]1(F)[C@@H]([SiH3])[SiH2]OC[C@H]1N   barrier 2.42 ± 0.03 eV
  C[C@]1(F)[C@H]([NH3+])[CH-]O[C@@H]1[SiH2][SiH3]   barrier 3.33 ± 0.03 eV
  C[C@@](F)(C1[SiH2][SiH2]1)[C@H](N)CO   barrier 3.56 ± 0.09 eV
  C=C(N)[C@](C)(F)[C@H](O)[SiH2][SiH3]   barrier 3.79 ± 0.03 eV

From BC.Nc1ccc(C=C=O)cc1
  C[BH-]1C2C(=[NH2+])C=C/C(=C/C=O)C12   barrier 0.51 ± 0.04 eV
  C[BH-]1C(C#[O+])C12C=CC(N)C=C2   barrier 1.51 ± 0.04 eV
  C[BH2-]/[O+]=C1/[C@@H]2C3=CC=C(N)[C@H]1[C@@H]32   barrier 3.29 ± 0.04 eV

From C=CO/C=C/CS
  C=COC=C.C=S   barrier 2.31 ± 0.09 eV
  C=COCC1CS1   barrier 2.64 ± 0.02 eV
  C#C.O=CCCS   barrier 2.73 ± 0.02 eV
  C#CCS.CC=O   barrier 2.76 ± 0.02 eV
  C[C@H]1O[C@H]1/C=C\S   barrier 2.80 ± 0.02 eV
  SC[C@H]1C[C@H]2O[C@@H]12   barrier 3.05 ± 0.03 eV
  C#C.O/C=C/CS   barrier 3.64 ± 0.02 eV

From CN(C)/C=C/C(N)=O.NO
  CN(C)/C=C/C(N)(O)ON   barrier 1.60 ± 0.03 eV
  CN(C)C(CC(N)=O)ON   barrier 1.62 ± 0.03 eV
  CN(C)/C=C/C(N)(O)NO   barrier 2.05 ± 0.03 eV
  CN(C)CC(NO)C(N)=O   barrier 2.76 ± 0.03 eV